Computed reactions, easiest found (gas phase, no zero-point energy; relative to separate molecules; products apart, ions in contact; closed-shell steps only)

reaction, reaction energy, barrier (kcal/mol)
NC(=O)C(C=O)Cc1cccs1 -> N=C=O.O/C=C/Cc1cccs1 | 25.3 ± 0.8 | 44.2 ± 0.8
NC(=O)C(C=O)Cc1cccs1 -> N=C(O)C(C=O)Cc1cccs1 | 13.7 ± 0.8 | 48.9 ± 0.8
NC(=O)C(C=O)Cc1cccs1 -> N/C(O)=C(\C=O)Cc1cccs1 | 7.0 ± 0.8 | 57.9 ± 0.9
NC(=O)C(C=O)Cc1cccs1 -> C=C1SC=CC1O/C(N)=C\C=O | 47.4 ± 0.8 | 58.7 ± 0.8
NC(=O)C(C=O)Cc1cccs1 -> N=C1O[C@@H]2C=CS[C@H]2C[C@@H]1C=O | 30.1 ± 0.8 | 74.8 ± 0.8
NC(=O)C(C=O)Cc1cccs1 -> C=C1CC=CS1.NC(=O)C=C=O | 40.5 ± 0.8 | 76.6 ± 0.9
NC(=O)C(C=O)Cc1cccs1 -> O=C[C@@H]1C[C@H]2SC=C[C@@H]2NC1=O | 11.8 ± 0.8 | 80.0 ± 0.8
NC(=O)C(C=O)Cc1cccs1 -> O=C[C@@H]1C[C@@]2(CC=CS2)NC1=O | 6.5 ± 0.8 | 83.3 ± 0.9
NC(=O)C(C=O)Cc1cccs1 -> N=C=O.O=CCCc1cccs1 | 16.9 ± 0.8 | 88.5 ± 0.8
CC(C=O)CCO -> C[C@@H]1CCO[C@@H]1O | -7.4 ± 0.3 | 35.3 ± 0.3
CC(C=O)CCO -> C=CC(C)C=O.O | 12.9 ± 0.3 | 71.7 ± 0.3
CC(C=O)CCO -> C/C(=C\O)CCO | 8.6 ± 0.3 | 75.4 ± 0.3
CC(C=O)CCO -> CCCCOC=O | -11.5 ± 0.3 | 81.0 ± 0.3
CC(C=O)CCO -> C=O.CC(C)C=O | 18.9 ± 0.3 | 94.3 ± 0.3
C1=CCC=C1.CC(=O)OO -> C1=C[C@@H]2O[C@@H]2C1.CC(=O)O | -44.0 ± 0.4 | 16.4 ± 0.4
C1=CCC=C1.CC(=O)OO -> CC(=O)O.OC1C=CC=C1 | -55.3 ± 0.4 | 16.7 ± 0.5
C1=CCC=C1.CC(=O)OO -> CC(O)(OO)C1C=CC=C1 | 0.5 ± 0.4 | 40.0 ± 0.4
C1=CCC=C1.CC(=O)OO -> CC(=O)OOC1C=CCC1 | -12.3 ± 0.4 | 41.9 ± 0.4
CSCCS.NC/C(S)=C/Cl -> CS/C(=C\Cl)CN.SCCS | 1.7 ± 0.8 | 75.9 ± 2.1
CSCCS.NC/C(S)=C/Cl -> CS[C@@H](CS)[C@@H](Cl)[C@H](S)CN | -20.0 ± 0.8 | 90.6 ± 0.8
COC(C)([SiH2]C)[SiH2]S -> CO[SiH2]C(C)(S)[SiH2]C | -20.8 ± 0.6 | 37.5 ± 0.6
COC(C)([SiH2]C)[SiH2]S -> CO[Si@@H](S)[C@H](C)[SiH2]C | -49.4 ± 0.6 | 47.6 ± 0.6
COC(C)([SiH2]C)[SiH2]S -> CO[Si@@H](C)[C@@H](C)[SiH2]S | -47.4 ± 0.6 | 54.4 ± 0.6
COC(C)([SiH2]C)[SiH2]S -> COC(C)[SiH2]C.[SiH2]=S | 25.5 ± 0.6 | 56.9 ± 0.6
COC(C)([SiH2]C)[SiH2]S -> C=C([SiH2]C)[SiH2]S.CO | 8.9 ± 0.6 | 58.3 ± 0.6
COC(C)([SiH2]C)[SiH2]S -> C[SiH2]C(C)[O+](C)[SiH2][S-] | 1.6 ± 0.6 | 59.3 ± 0.6
COC(C)([SiH2]C)[SiH2]S -> CO/C(C)=[SiH]\S.C[SiH3] | 47.3 ± 0.6 | 65.2 ± 0.6
COC(C)([SiH2]C)[SiH2]S -> C/[SiH]=C(\C)[SiH2]S.CO | 22.5 ± 0.6 | 65.7 ± 0.6
NC(=O)C(C=O)CCF -> N=C(O)C(C=O)CCF | 13.2 ± 0.6 | 48.6 ± 0.6
NC(=O)C(C=O)CCF -> N/C(O)=C(/C=O)CCF | -0.1 ± 0.6 | 53.4 ± 0.7
NC(=O)C(C=O)CCF -> C=CF.NC(=O)/C=C/O | 29.7 ± 0.6 | 64.2 ± 0.6
NC(=O)C(C=O)CCF -> C=CC(C=O)C(N)=O.F | 13.8 ± 0.6 | 64.4 ± 0.6
NC(=O)C(C=O)CCF -> NC(=O)/C(=C/O)CCF | 1.6 ± 0.6 | 67.5 ± 0.6
NC(=O)C(C=O)CCF -> NC(=O)/C(=C\O)CCF | -3.5 ± 0.6 | 68.0 ± 0.6
NC(=O)C(C=O)CCF -> N=C=O.O=CCCCF | 14.9 ± 0.6 | 85.0 ± 0.6
CCO.O=C(C[SiH3])OO -> CC(=O)OO.CCO[SiH3] | -22.3 ± 0.6 | 33.5 ± 0.6
CCO.O=C(C[SiH3])OO -> CCOC(=O)C[SiH3].OO | 1.1 ± 0.6 | 38.0 ± 0.6
O=CC1(S)C=CNS1 -> O=C/C(S)=C\C=[NH+]/[S-] | 7.5 ± 0.6 | 18.0 ± 0.6
O=CC1(S)C=CNS1 -> OC1SN=CC=C1S | -7.2 ± 0.6 | 36.2 ± 0.7
CC(=O)OO.[N-]=[N+]=N -> CC1(OO)NN=NO1 | 15.5 ± 0.6 | 31.4 ± 0.6
CC(=O)OO.[N-]=[N+]=N -> CC(O)(N=[N+]=[N-])OO | 0.5 ± 0.6 | 33.0 ± 0.6
CC(=O)OO.[N-]=[N+]=N -> CC(=O)O.N#N.N=O | -62.5 ± 0.6 | 35.6 ± 0.6
CC(=O)OO.[N-]=[N+]=N -> CC(=O)[O-].N#N.[NH2+]=O | -35.4 ± 0.6 | 48.8 ± 0.6
CC(=O)OO.[N-]=[N+]=N -> CC(OO)ON=[N+]=[N-] | 50.8 ± 0.6 | 75.2 ± 0.6
CCCC(=O)OO.CS -> CCCC(=O)O.C[SH]=O | -38.6 ± 0.6 | 15.5 ± 0.6
CCCC(=O)OO.CS -> CCCC(O)(OO)SC | 1.3 ± 0.6 | 45.5 ± 0.6
O=CC(C=O)Cc1ccncc1 -> O=C/C(=C\O)Cc1ccncc1 | -6.0 ± 0.8 | 58.4 ± 0.8
O=CC(C=O)Cc1ccncc1 -> C=C1C=CN=CC1O/C=C/C=O | 42.4 ± 0.8 | 62.7 ± 0.8
O=CC(C=O)Cc1ccncc1 -> C=O.O=C/C=C/c1ccncc1 | 23.2 ± 0.8 | 72.2 ± 0.9
O=CC(C=O)Cc1ccncc1 -> O=C[C@@H]1CC2=CCN=C[C@H]2C1=O | 9.8 ± 0.8 | 75.6 ± 0.8
O=CC(C=O)Cc1ccncc1 -> O=C[C@@H]1CC2=C[C@@H](N=CC2)C1=O | 59.2 ± 0.8 | 84.0 ± 0.8
O=CC(C=O)Cc1ccncc1 -> O=CC(C=O)Cc1c[c-][nH+]cc1 | 42.8 ± 0.8 | 90.0 ± 0.8
C=CCC(C=O)Cc1ccco1 -> O[C@@H]1CC=C[C@@H]1Cc1ccco1 | -10.2 ± 0.5 | 63.5 ± 0.5
C=CCC(C=O)Cc1ccco1 -> CC1CC(Cc2ccco2)=CO1 | -6.1 ± 0.5 | 64.5 ± 0.5
C=CCC(C=O)Cc1ccco1 -> C=C=C.O/C=C/Cc1ccco1 | 43.2 ± 0.5 | 72.8 ± 0.5
C=CCC(C=O)Cc1ccco1 -> C=CC[C@@H]1C=C2OC=C[C@H]2[C@@H]1O | 16.9 ± 0.5 | 84.8 ± 0.5